Reactions found by calculation (electronic energies, gas phase; reactants and products apart; closed-shell steps only)

reactant: C/C(S)=C1/O[C:2]1([NH:1]C)[Cl:3]
product: C/C(S)=C1/O/[C:2]1=[N:1]\C.[ClH:3]
bonds: broken N1–H4, C2–Cl3; formed Cl3–H4
barrier: 28.1 ± 0.6 kcal/mol
reaction energy: 16.6 ± 0.6 kcal/mol

---

reactant: CC(CBr)C1=C[CH2:1][CH2:2]1
product: CC(CBr)C(C=[CH2:1])=[CH2:2]
bonds: broken C1–C2
barrier: 36.6 ± 0.6 kcal/mol
reaction energy: -9.0 ± 0.6 kcal/mol

reactant: C[CH:1](C1=CCC1)[CH2:2][Br:3]
product: C[C:1](C1=CCC1)=[CH2:2].[BrH:3]
bonds: broken C1–H4, C2–Br3; formed Br3–H4
barrier: 53.9 ± 0.6 kcal/mol
reaction energy: 15.1 ± 0.6 kcal/mol

reactant: C1=C([CH:2]([CH3:1])[CH2:3][Br:4])CC1
product: C1=C([CH:2]([CH2:3][CH3:1])[Br:4])CC1
bonds: broken C1–C2, C3–Br4; formed C1–C3, C2–Br4
barrier: 65.8 ± 0.6 kcal/mol
reaction energy: -1.4 ± 0.6 kcal/mol

---

reactant: CC/N=C([CH3:1])/[C:2](C)=[CH:3]\Br
product: CC/N=C1\[CH2:1][C:2]1(C)[CH2:3]Br
bonds: broken C1–H4; formed C1–C2, C3–H4
barrier: 74.2 ± 2.1 kcal/mol
reaction energy: 16.5 ± 0.6 kcal/mol

reactant: CC(=C/Br)/C(=N/[CH2:2][CH3:1])[CH3:3]
product: C/C(=C/Br)C(N=[CH2:2])=[CH2:3].[CH4:1]
bonds: broken C1–C2, C3–H4; formed C1–H4
barrier: 78.7 ± 0.6 kcal/mol
reaction energy: 23.2 ± 0.6 kcal/mol

reactant: CC(/C(C)=[N:2]/C[CH3:1])=[CH:3]/Br
product: C/C(=C(/C)[CH2:3]Br)[N:2]1C[CH2:1]1
bonds: broken C1–H4; formed C1–N2, C3–H4
barrier: 95.5 ± 0.6 kcal/mol
reaction energy: 15.3 ± 0.6 kcal/mol

---

reactant: C/C=C(C)/[C:1]([CH2:2]N=[O:3])=[N:4]\C
product: C/C=C(\C)[C:1]1([NH:4]C)[CH:2]=N[O:3]1
bonds: broken C2–H5; formed C1–O3, N4–H5
barrier: 45.6 ± 0.7 kcal/mol
reaction energy: -5.5 ± 0.7 kcal/mol

---

reactant: CC(C)SSC([NH2:1])[SH:2]
product: CC(C)SSC([NH3+:1])[S-:2]
bonds: broken S2–H3; formed N1–H3
barrier: 29.8 ± 0.6 kcal/mol
reaction energy: 15.9 ± 0.6 kcal/mol

reactant: CC(C)S[S:1][CH:2](N)[SH:3]
product: CC(C)S[SH:1].N[CH:2]=[S:3]
bonds: broken S1–C2, S3–H4; formed S1–H4
barrier: 34.6 ± 0.6 kcal/mol
reaction energy: 7.7 ± 0.6 kcal/mol

reactant: CC(C)SS[CH:1]([NH2:2])[SH:3]
product: CC(C)SS[CH:1]=[NH:2].[SH2:3]
bonds: broken C1–S3, N2–H4; formed S3–H4
barrier: 35.8 ± 0.6 kcal/mol
reaction energy: 12.8 ± 0.6 kcal/mol

reactant: CC(C)[S:1][S:2][CH:3](N)S
product: CC(C)[S:1](=[S:2])[CH:3](N)S
bonds: broken S2–C3; formed S1–C3
barrier: 39.1 ± 0.6 kcal/mol
reaction energy: 13.6 ± 0.6 kcal/mol

reactant: C[CH:1]([CH3:2])[S:3]SC(N)S
product: C[CH:1]=[CH2:2].NC(S)S[SH:3]
bonds: broken C1–S3, C2–H4; formed S3–H4
barrier: 71.2 ± 0.6 kcal/mol
reaction energy: 27.8 ± 0.6 kcal/mol

---

reactant: C#C[CH:2]=C=[N:1]C.CNNC[C:4]#[CH:3]
product: C#C[CH:2]1[C][N:1](C)[CH:3]=[C:4]1CNNC
bonds: formed N1–C3, C2–C4
barrier: 31.5 ± 0.8 kcal/mol
reaction energy: -26.1 ± 0.8 kcal/mol

---

reactant: CC(O)/C(C=[O:1])=C1/[CH2:2][O:3]1
product: CC(O)C1=C[O:1][CH2:2]C1=[O:3]
bonds: broken C2–O3; formed O1–C2
barrier: 17.6 ± 0.4 kcal/mol
reaction energy: -36.4 ± 0.4 kcal/mol

reactant: CC(O)/C(=C1/[CH2:2][O:3]1)[CH:1]=O
product: CC(O)C(C([CH3:2])=[O:3])=[C:1]=O
bonds: broken C1–H4, C2–O3; formed C2–H4
barrier: 30.6 ± 0.4 kcal/mol
reaction energy: -37.1 ± 0.4 kcal/mol

reactant: O=C/C(=C1\CO1)[CH:2]([CH3:1])[OH:3]
product: O=C/C(=C1\CO1)[CH:2]=[CH2:1].[OH2:3]
bonds: broken C1–H4, C2–O3; formed O3–H4
barrier: 71.7 ± 0.4 kcal/mol
reaction energy: 14.5 ± 0.4 kcal/mol

---

reactant: C=[C:1]1C(C)=C2CO[CH:2]21
product: C=[C:1]=C(C)C1=[CH:2]OC1
bonds: broken C1–C2
barrier: 23.4 ± 0.4 kcal/mol
reaction energy: -21.9 ± 0.3 kcal/mol

reactant: CC1=C2C(O[CH2:2]2)C1=[CH2:1]
product: CC1=C([CH3:1])C2O[CH:2]=C12
bonds: broken C2–H3; formed C1–H3
barrier: 55.6 ± 0.3 kcal/mol
reaction energy: 1.0 ± 0.4 kcal/mol

---

reactant: CC(=[O:1])[CH2:2][C:3](N)(C(N)=O)[OH:4]
product: CC([OH:1])=[CH2:2].NC(=O)[C:3](N)=[O:4]
bonds: broken C2–C3, O4–H5; formed O1–H5
barrier: 32.5 ± 0.7 kcal/mol
reaction energy: 10.1 ± 0.7 kcal/mol

reactant: CC(=O)C[C:1](C(N)=O)([NH2:2])[OH:3]
product: CC(=O)C[C:1](C(N)=O)=[O:3].[NH3:2]
bonds: broken C1–N2, O3–H4; formed N2–H4
barrier: 40.1 ± 0.7 kcal/mol
reaction energy: 13.0 ± 0.7 kcal/mol

reactant: CC(=O)CC(N)(O)C([NH2:1])=[O:2]
product: CC(=O)CC(N)(O)C(=[NH:1])[OH:2]
bonds: broken N1–H3; formed O2–H3
barrier: 52.8 ± 0.7 kcal/mol
reaction energy: 15.7 ± 0.7 kcal/mol

reactant: C[C:1](CC(O)(C(N)=O)[NH2:3])=[O:2]
product: C[C@:1]1([OH:2])C[C@](O)(C(N)=O)[NH:3]1
bonds: broken N3–H4; formed C1–N3, O2–H4
barrier: 54.6 ± 0.7 kcal/mol
reaction energy: 13.7 ± 0.7 kcal/mol

reactant: C[C:1](CC(N)(O)C(=O)[NH2:3])=[O:2]
product: C[C@:1]1([OH:2])C[C@](N)(O)C(=O)[NH:3]1
bonds: broken N3–H4; formed C1–N3, O2–H4
barrier: 56.7 ± 0.7 kcal/mol
reaction energy: -5.5 ± 0.7 kcal/mol

reactant: CC(=O)C[C:1](C(N)=O)([NH2:2])[OH:3]
product: CC(=O)C[C:1](C(N)=O)=[NH:2].[OH2:3]
bonds: broken C1–O3, N2–H4; formed O3–H4
barrier: 57.5 ± 0.7 kcal/mol
reaction energy: 14.4 ± 0.7 kcal/mol

---

reactant: OC[C@]1(F)CO[NH:1][C@:2]1(F)[Cl:3]
product: OCC1(F)CO[N:1]=[C:2]1F.[ClH:3]
bonds: broken N1–H4, C2–Cl3; formed Cl3–H4
barrier: 36.1 ± 0.7 kcal/mol
reaction energy: 7.1 ± 0.7 kcal/mol

reactant: OC[C@@]1(F)CO[NH:1][C@:2]1(Cl)[F:3]
product: OCC1(F)CO[N:1]=[C:2]1Cl.[FH:3]
bonds: broken N1–H4, C2–F3; formed F3–H4
barrier: 54.0 ± 0.7 kcal/mol
reaction energy: 1.0 ± 0.7 kcal/mol

reactant: O[CH2:1][C@:2]1([F:3])CON[C@]1(F)Cl
product: O/[CH:1]=[C:2]1\CONC1(F)Cl.[FH:3]
bonds: broken C1–H4, C2–F3; formed F3–H4
barrier: 64.9 ± 0.7 kcal/mol
reaction energy: 9.8 ± 0.7 kcal/mol

reactant: OC[C@:1]1(F)[CH2:2][O:3][NH:4][C@:5]1(F)Cl
product: F[C:5](Cl)=[NH:4].OC[CH:1](F)[CH:2]=[O:3]
bonds: broken C1–C5, C2–H6, O3–N4; formed C1–H6
barrier: 65.5 ± 0.7 kcal/mol
reaction energy: -17.1 ± 0.8 kcal/mol

---

reactant: CC(=O)/[O+]=[C:1](/CC(=O)O)O[BH3-:2]
product: CC(=O)O[CH:1](CC(=O)O)O[BH2:2]
bonds: broken B2–H3; formed C1–H3
barrier: 15.2 ± 0.8 kcal/mol
reaction energy: -39.8 ± 0.8 kcal/mol

reactant: CC(=O)/[O+]=C(/C[C:1](O)=[O:2])O[BH3-:3]
product: CC(=O)/[O+]=C1/C[CH:1](O)[O:2][BH2-:3]O1
bonds: broken B3–H4; formed C1–H4, O2–B3
barrier: 50.9 ± 0.8 kcal/mol
reaction energy: -24.5 ± 0.8 kcal/mol

---

reactant: C1=CN(C(=[O:1])[SH:2])C1
product: C1=CN(C([OH:1])=[S:2])C1
bonds: broken S2–H3; formed O1–H3
barrier: 28.7 ± 0.5 kcal/mol
reaction energy: -0.2 ± 0.5 kcal/mol

reactant: O=C(S)[N:1]1C=C[CH2:2]1
product: O=C(S)/[N:1]=C/C=[CH2:2]
bonds: broken N1–C2
barrier: 32.3 ± 0.5 kcal/mol
reaction energy: -14.4 ± 0.5 kcal/mol

reactant: O=[C:1]([SH:2])[N:3]1C=CC1
product: C1=C[NH:3]C1.O=[C:1]=[S:2]
bonds: broken C1–N3, S2–H4; formed N3–H4
barrier: 34.0 ± 0.5 kcal/mol
reaction energy: 2.4 ± 0.5 kcal/mol

reactant: O=[C:1]([SH:2])[N:3]1C=[CH:4]C1
product: C1=[N:3]C[CH2:4]1.O=[C:1]=[S:2]
bonds: broken C1–N3, S2–H5; formed C4–H5
barrier: 39.1 ± 0.5 kcal/mol
reaction energy: -6.4 ± 0.5 kcal/mol

reactant: O=C(S)[N:1]1C=C[CH2:2]1
product: O=C(S)/[N:1]=C\C=[CH2:2]
bonds: broken N1–C2
barrier: 43.2 ± 0.5 kcal/mol
reaction energy: -12.8 ± 0.5 kcal/mol